[R]c1ccco1 with hydrogen fluoride (addition): computed barriers against R (electronic energies, gas phase; relative to separate molecules; closed-shell steps only; lowest routes found; from a machine-learned potential, ±0.03 eV)

R = carbamoyl: F.NC(=O)c1ccco1 → NC(=O)C1=CC(F)CO1

R,barrier / eV,reaction energy / eV
amino,1.54,-0.11
allyl,2.08,0.08
aminomethyl,2.11,0.10
vinyl,2.14,0.14
carboxymethyl,2.14,0.09
carbamoyl,2.33,0.21
carboxy,2.44,0.30